Easiest reactions found, calculated (gas phase, electronic energies; relative to separate molecules; products apart, ions in contact)

Reactions of O=C1C[C@H]2[SiH2][C@@]12Br
- C=C[SiH2]C(Br)=C=O: ΔE -14.4 ± 0.5 kcal/mol, barrier 17.6 ± 0.5 kcal/mol
- O=C1CC=C1[SiH2]Br: ΔE -42.8 ± 0.5 kcal/mol, barrier 47.3 ± 0.5 kcal/mol
- O=C1C[SiH2]C=C1Br: ΔE -38.5 ± 0.5 kcal/mol, barrier 55.0 ± 0.5 kcal/mol
- BrC1=C[SiH2]1.C=C=O: ΔE 29.3 ± 0.5 kcal/mol, barrier 66.6 ± 0.6 kcal/mol  (retro-[2+2] cycloaddition)

* * *

Reactions of C=C([C@H](C)CN)[C@H](N)CC
- C/C=C(\C)C(N)CC.C=N: ΔE 20.1 ± 0.7 kcal/mol, barrier 52.9 ± 0.7 kcal/mol
- C=C(CC)C(N)CC.C=N: ΔE 22.7 ± 0.7 kcal/mol, barrier 103.8 ± 0.7 kcal/mol

* * *

Reactions of C#C/C(S)=C\CCN
- C=C=C(S)/C=C\CN: ΔE 0.6 ± 0.6 kcal/mol, barrier 50.0 ± 0.6 kcal/mol  ([1,5] hydrogen shift)
- C#CC(=S)CCCN: ΔE -1.6 ± 0.6 kcal/mol, barrier 56.7 ± 0.6 kcal/mol  ([1,3] hydrogen shift)
- C=C1S/C1=C/CCN: ΔE -2.0 ± 0.6 kcal/mol, barrier 60.4 ± 2.1 kcal/mol
- C=C1C(S)=CCC1N: ΔE -35.6 ± 0.6 kcal/mol, barrier 63.9 ± 2.1 kcal/mol

* * *

Reactions of CNBCC(Cl)CC(N)N
- CNB/C=C/CC(N)N.Cl: ΔE 16.3 ± 0.7 kcal/mol, barrier 52.5 ± 0.7 kcal/mol  (loss of hydrogen chloride)
- CNBC(CCl)CC(N)N: ΔE 1.6 ± 0.7 kcal/mol, barrier 59.3 ± 0.7 kcal/mol
- CNBCC(C)Cl.N=CN: ΔE 8.9 ± 0.7 kcal/mol, barrier 84.4 ± 0.7 kcal/mol

* * *

Reactions of N/C=C1/NOC1=O
- N=CC(=N)C(=O)O: ΔE -49.7 ± 0.5 kcal/mol, barrier 18.4 ± 0.5 kcal/mol

* * *

Reactions of CC(=S)C1NS1.COC(=S)CP
- C=C(S[C@](S)(CP)OC)[C@@H]1NS1: ΔE 5.0 ± 0.9 kcal/mol, barrier 34.3 ± 0.9 kcal/mol  (addition)

* * *

Reactions of C1=CN=CCC1.N/C=C(/S)CO
- C1=C[N-]CCC1.[NH2+]=CC(=S)CO: ΔE 22.2 ± 2.2 kcal/mol, barrier 29.6 ± 2.2 kcal/mol  (hydrogen transfer between molecules)

* * *

Reactions of CC(=O)NS(C)=O
- C/C([O-])=N/[S+](C)O: ΔE 15.1 ± 0.5 kcal/mol, barrier 34.6 ± 0.5 kcal/mol  ([1,3] hydrogen shift)
- C=S=O.CC(=N)O: ΔE 21.8 ± 0.5 kcal/mol, barrier 39.1 ± 0.5 kcal/mol
- C/C(O)=N\S(C)=O: ΔE 6.0 ± 0.5 kcal/mol, barrier 39.8 ± 0.5 kcal/mol  ([1,3] hydrogen shift)
- [CH2-][S+](O)NC(C)=O: ΔE 29.9 ± 0.5 kcal/mol, barrier 52.6 ± 0.5 kcal/mol  ([1,3] hydrogen shift)
- C=C([O-])N[S+](C)O: ΔE 45.4 ± 0.5 kcal/mol, barrier 56.9 ± 0.5 kcal/mol  ([1,5] hydrogen shift)
- C=S=O.CC(N)=O: ΔE 11.2 ± 0.5 kcal/mol, barrier 63.9 ± 0.5 kcal/mol
- C.CS(=O)N=C=O: ΔE 12.3 ± 0.5 kcal/mol, barrier 83.9 ± 0.5 kcal/mol  (loss of methane)